Computed reactions, easiest found (gas phase, no zero-point energy; relative to separate molecules; products apart, ions in contact)

From COCSC(O)=C(C)C
- COCC(C)(C)C(O)=S: Ea = 199 ± 3 kJ/mol   energy change -52 ± 3 kJ/mol  ([1,3] shift of a group)
- CC(C)=C=O.COCS: Ea = 226 ± 3 kJ/mol   energy change 87 ± 3 kJ/mol
- C=O.CC(C)(C)C(O)=S: Ea = 300 ± 3 kJ/mol   energy change -17 ± 3 kJ/mol  (loss of formaldehyde)
- C=O.CSC(O)=C(C)C: Ea = 368 ± 9 kJ/mol   energy change 50 ± 3 kJ/mol  (loss of formaldehyde)

* * *

From CONCCN.O=C/N=C1\CP1
- CONCCN.O/C=N\C1=[PH]=C1: Ea = 106 ± 4 kJ/mol   energy change 31 ± 4 kJ/mol  (hydrogen shift, carried by another molecule)
- CON(CCN)C(O)/N=C1\CP1: Ea = 121 ± 4 kJ/mol   energy change -55 ± 4 kJ/mol  (addition)

* * *

From CC1CCO/C1=C/C=N\S
- C[C@H]1CCO[C@]12CC=NS2: Ea = 205 ± 9 kJ/mol   energy change -59 ± 3 kJ/mol
- CC(C#C/C=N\S)CCO: Ea = 358 ± 3 kJ/mol   energy change 125 ± 3 kJ/mol

* * *

From CCC/C(C)=C(\N)NC
- CCC/C(C)=C(\[NH-])[NH2+]C: Ea = 207 ± 3 kJ/mol   energy change 165 ± 3 kJ/mol  ([1,3] hydrogen shift)
- CCC/C(C)=C(\[NH3+])[N-]C: Ea = 224 ± 3 kJ/mol   energy change 192 ± 3 kJ/mol  ([1,3] hydrogen shift)

* * *

From CSC(N)CBN
- CS.N=CCBN: Ea = 191 ± 2 kJ/mol   energy change 82 ± 2 kJ/mol  (loss of methanethiol)
- CS.NB/C=C/N: Ea = 203 ± 2 kJ/mol   energy change 59 ± 2 kJ/mol  (loss of methanethiol)
- CSC1CB(N)N1.[H][H]: Ea = 255 ± 2 kJ/mol   energy change 45 ± 2 kJ/mol  (loss of hydrogen)
- CS/C=C/[BH-]=[NH2+].N: Ea = 256 ± 2 kJ/mol   energy change 48 ± 2 kJ/mol  (loss of ammonia)
- C=S.NBCCN: Ea = 296 ± 9 kJ/mol   energy change 127 ± 2 kJ/mol
- B=N.CSC(C)N: Ea = 350 ± 2 kJ/mol   energy change 137 ± 2 kJ/mol

* * *

From BC1=C(F)CCPC1(C)[SiH3]
- B[C@H]1[C@]2(F)CCP[C@@]1(C)[SiH2]2: Ea = 177 ± 3 kJ/mol   energy change 32 ± 3 kJ/mol
- B[C@]12[SiH2][C@@]1(C)PCC[C@@H]2F: Ea = 215 ± 3 kJ/mol   energy change 23 ± 3 kJ/mol
- B[C@H](C(=C)F)[C@@](C)([SiH3])P=C: Ea = 286 ± 3 kJ/mol   energy change 132 ± 3 kJ/mol
- BC1=C(F)CCP=C1C.[SiH4]: Ea = 344 ± 3 kJ/mol   energy change 96 ± 3 kJ/mol
- BC1=C=CCPC1(C)[SiH3].F: Ea = 351 ± 3 kJ/mol   energy change 186 ± 3 kJ/mol  (loss of hydrogen fluoride)

* * *

From C=C(ONC)N(C)CN
- C=N.CC(=O)N(C)CN: Ea = 98 ± 3 kJ/mol   energy change -184 ± 3 kJ/mol
- C=C(NC)ONC.C=N: Ea = 271 ± 3 kJ/mol   energy change 82 ± 3 kJ/mol
- C=C(OCN)N(C)CN: Ea = 274 ± 3 kJ/mol   energy change -161 ± 3 kJ/mol
- C=C=[N+](C)CN.CN[O-]: Ea = 293 ± 9 kJ/mol   energy change 277 ± 9 kJ/mol  (dissociation)

* * *

From CCC(F)(F)/C(C=S)=C/CO
- CCC(F)(F)C(/C=C\O)=C/S: Ea = 94 ± 3 kJ/mol   energy change -39 ± 3 kJ/mol  ([1,5] hydrogen shift)
- CCC(F)(F)/C(=C/S)C1CO1: Ea = 141 ± 3 kJ/mol   energy change 48 ± 3 kJ/mol
- CCC(F)(F)C1=CSC(O)C1: Ea = 185 ± 3 kJ/mol   energy change -99 ± 3 kJ/mol
- CCC(F)(F)C1(/C=C/O)CS1: Ea = 207 ± 3 kJ/mol   energy change -24 ± 3 kJ/mol
- C=C/C(=C\SO)C(F)(F)CC: Ea = 212 ± 3 kJ/mol   energy change 25 ± 3 kJ/mol  ([1,5] shift of a group)
- C=CC(=C=S)C(F)(F)CC.O: Ea = 309 ± 9 kJ/mol   energy change 45 ± 3 kJ/mol  (loss of water)